Loss of fluoromethane, calculated (gas phase, no zero-point energy; reactants and products apart; closed-shell steps only)

(barrier, reaction energy; kcal/mol)
CS(=O)(=O)OCCC#N.F>>CF.N#CCCO.O=S=O  84.9 ± 0.7  17.1 ± 0.7
C[C@@H](F)C[C@H](C)OCF>>CC(=O)CC(C)F.CF  89.7 ± 0.6  7.7 ± 0.6
CCCC(CN)(CF)OC>>CCC/C(=C/N)OC.CF  92.5 ± 0.7  19.8 ± 0.7
NPCN(CO)CF>>CF.NPC/N=C/O  93.3 ± 2.1  10.6 ± 0.6